Calculated relative energies of isomers, kcal/mol (electronic energies, gas phase; best shapes found; from a machine-learned potential, ±0.6 kcal/mol)

C=C1OC(=C)C12CC(C)NS2  0.0
C=CCC1(SN)C(=C)OC1=C  10.1
C=CCC1=C(CSN)OC1=C  19.3

CC1(C)SCC(=O)C1(C)N  0.0
CC(=N)C(=O)CSC(C)C  13.7
C=C(N)C(=O)CSC(C)C  15.0
C=C(C)C(C)(N)C(=O)CS  21.3

C/C=C(\C)[SiH2]CC=O  0.0
C=CC1(C)OCC[SiH2]1  10.0
C=CC(=C)[SiH2]CCO  14.1
C=C[SiH2]C(C)(O)C=C  18.4
C[C@H]1[C@@H]2CO[C@@]1(C)[SiH2]2  19.2
C=C=C(C)[SiH2]CCO  23.0
C=CC1(C)[OH+]CC[SiH-]1  70.7

CC1(C)CC(=O)OC1F  0.0
C[C@H]1OC(=O)C[C@]1(C)F  2.6
CC(C)(C=O)CC(=O)F  11.2
CC(C)(CC=O)C(=O)F  11.5
CC1(C)C=C(O)OC1F  24.9
CC(C)(C=C=O)C(O)F  28.9
C[C@@]12C[C@@](O)(C1)O[C@H]2F  36.3
C=C(O)OC(F)C(=C)C  44.9

CN[C@](C)(N)[C@@H](F)Br  0.0
C[NH2+]C(C)(N)[C-](F)Br  51.3
CNC(C)([NH3+])[C-](F)Br  57.9

CCC(C#CC#CN)C=O  0.0
CCC1(C#CC=C=N)CO1  11.6
CCC1(C#CC#CN)CO1  19.9
C[C@H]1C(=C=C=CN)[C@]12CO2  40.6

CC#CNN=C(C)C  0.0
C=C(C)NNC#CC  9.7
CC1=[C-][NH+]=NC1(C)C  10.1
CC1=C[N-][N+]1=C(C)C  17.6

C[C@@H](BN)[C@](C)(O)Br  0.0
BNCC(O)(Br)CC  14.2
C[NH2+][BH2-]C(C)C(=O)Br  19.6
C[C@H]1[BH2-][NH2+]C[C@@]1(O)Br  26.8

COC1CCSC1=O  0.0
COC1=C(O)SCC1  19.8
C=CC(OC)C(O)=S  25.1
COC(C=O)CC=S  31.3
COC(=C=O)CCS  39.0

O=CC/C(O)=C/C(F)NO  0.0
C[C@@H](O)C(=C=O)[C@@H](F)NO  4.2
C=C(O)/C(=C/O)C(F)NO  5.3
ON[C@H](F)C1=C(O)C[C@H]1O  12.2